Calculated relative energies of isomers, kJ/mol (gas phase, no zero-point energy; best shapes found; machine-learned potential, ±3 kJ/mol)

C/C(C(N)=O)=C1/CC1C ≈ C/C(C(N)=O)=C1\CC1C < CC1=C(C(C)C)OC1=N < CC1=C(N)O[C@]12C[C@H]2C
0, 0, 58, 140

CCN/N=C(\O)C1CC1=N < C=C1NC1/C(O)=N/NCC < C=C1[N-]C1/C(O)=[NH+]/NCC < C=C1[NH2+][C-]1/C(O)=N/NCC
0, 21, 127, 173

C=C[SiH](C)N < C[C@H]1C[Si@@H]1N < CCC[SiH]=N
0, 88, 122

C/C=N/C/N=C\C(=O)O < C/C=N\C/N=C\C(=O)O < C=N[C@H]1CC=NO[C@@H]1O < C=CN1CN=CC(O)O1 < C=CN(O)C/N=C\C=O < C=CNO/C(O)=C\N=C
0, 18, 160, 198, 255, 271